Loss of ketene, calculated (electronic energies, gas phase; products apart; closed-shell steps only; ±0.6 kcal/mol)

(barrier, reaction energy; kcal/mol)
C#CO/C(C)=C(\O)CCC | C=C=C(O)CCC.C=C=O | 43 | -1
C=NC(C)(OC(=C)O)SCS | C=C=O.C=NC(C)(O)SCS | 44 | +8
C=C(O)SCN(C)C | C=C=O.CN(C)CS | 50 | +14
C=CC(C)(N=C)C(C)=O | C=C=O.C=N/C(C)=C\C | 63 | +21
CC(=O)C(=C=O)C#N | C=C=O.N=C=C=C=O | 69 | +49
CC(=O)C1C=C(C)CC1 | C=C=O.CC1C=CCC1 | 77 | +32